Computed reactions and their energies (gas phase, no zero-point energy; products apart; closed-shell steps only)

CC1(C)CO[C@H]1[C@H](O)CF

| product | reaction energy (kJ/mol) | kind |
|---|---|---|
| C=O.CC(C)=CC(O)CF | 50 ± 3 | retro-[2+2] cycloaddition |
| CC1(C)COC1C=O.CF | 79 ± 3 | loss of fluoromethane |

---

N/C=C/P

| product | reaction energy (kJ/mol) | kind |
|---|---|---|
| NC1CP1 | 15 ± 1 |  |
| NCC=P | 29 ± 1 | [1,3] hydrogen shift |
| N=CCP | 2 ± 1 | [1,3] hydrogen shift |
| [NH3+]/C=[C-]/P | 264 ± 1 | [1,3] hydrogen shift |
| N=CC=P.[H][H] | 141 ± 1 | loss of hydrogen |

---

C/C=C(/N)NCCC

| product | reaction energy (kJ/mol) | kind |
|---|---|---|
| C/C=C(/[NH3+])[N-]CCC | 186 ± 2 | [1,3] hydrogen shift |
| CCCNC(=N)CC | -47 ± 2 | [1,3] hydrogen shift |
| CCC/N=C(\N)CC | -44 ± 2 | [1,3] hydrogen shift |
| C/[C-]=C(/[NH3+])NCCC | 303 ± 2 | [1,3] hydrogen shift |
| CCC[C@]1(N)N[C@@H]1C | 37 ± 2 |  |

---

C/C(=C\C#N)C(N)=O

| product | reaction energy (kJ/mol) | kind |
|---|---|---|
| C=C(C=C=N)C(N)=O | 109 ± 2 | [1,5] hydrogen shift |
| CC1(CC#N)NC1=O | 146 ± 2 |  |
| C/C=C\C#N.N=C=O | 71 ± 2 | loss of isocyanic acid |